Isomers, calculated energies in kJ/mol (electronic energies, gas phase; best shapes found; machine-learned potential)

| isomer | energy |
|---|---|
| CN[C@@]1(C)S[C@H]1C=O | 0 |
| C/N=C(/C)C(S)C=O | 11 ± 2 |
| C=C(NC)C(S)C=O | 15 ± 2 |
| C/N=C(C)\C(S)=C/O | 17 ± 2 |
| C=C1[C@@H](S)[C@@H](O)N1C | 42 ± 2 |
| C=N[C@@]1(C)OC[C@H]1S | 60 ± 2 |

---

| isomer | energy |
|---|---|
| C=N[N+](C)=C(C)C | 0 |
| C=N[NH+]1CC1(C)C | 72 ± 2 |
| C=[N+]=NC(C)(C)C | 101 ± 2 |
| C=[N+]=NCC(C)C | 130 ± 2 |
| CC(C)(C)[NH+]1C=N1 | 147 ± 2 |

---

| isomer | energy |
|---|---|
| N=CC1=NN=CC1 | 0 |
| N=C=C1CC=NN1 | 88 ± 2 |
| C1=NNC2(C=N2)C1 | 126 ± 2 |
| N[C]C1=NN=CC1 | 139 ± 2 |
| N=C=C1C=C[N-][NH2+]1 | 238 ± 2 |
| N=C=C1C[C]NN1 | 244 ± 2 |
| C=C[N-][NH+]=C=C=N | 286 ± 2 |

---

| isomer | energy |
|---|---|
| CCC(=C=COC)SCl | 0 |
| C#CC(CC)(OC)SCl | 16 ± 3 |
| C#CC(Cl)(OC)SCC | 27 ± 3 |
| CCC1(OC)C=C1SCl | 60 ± 3 |

---

| isomer | energy |
|---|---|
| C[C@@]1(N)/C(=N/S)CS[C@@H]1[C]O | 0 |
| C[C@@]1(N)/C(=N/S)CS[C@H]1[C]O | 8 ± 3 |
| CC(N)(C#CO)/C(CS)=N/S | 14 ± 3 |
| C[C@@](N)(C#CO)[C@@H](C[S-])N=[SH+] | 210 ± 9 |

---

| isomer | energy |
|---|---|
| CNC[C@@H](C=O)[C@@H](N)O | 0 |
| CNC/C(=C\O)C(N)O | 16 ± 3 |
| CNC[C@H]1[C@H](O)N[C@@H]1O | 46 ± 3 |